Computed reactions, easiest found (electronic energies, gas phase; products apart; closed-shell steps only; from a machine-learned potential)

reaction, reaction energy, barrier (kcal/mol)
CC1C/C1=N\N=C\F >> C/C=C1/CC(F)N=N1  -31.1 ± 0.6  41.6 ± 0.6
COCNC(=O)NCl >> COCN/C(O)=N\Cl  7.8 ± 0.6  41.0 ± 0.6
COCNC(=O)NCl >> COC[NH2+]/C([O-])=N/Cl  26.4 ± 0.6  49.2 ± 0.6
COCNC(=O)NCl >> COCN=C=O.NCl  22.5 ± 0.6  52.1 ± 0.6
COCNC(=O)NCl >> COC/N=C(/O)NCl  18.6 ± 0.6  54.3 ± 0.6
COCNC(=O)NCl >> C=NC(=O)NCl.CO  26.3 ± 0.6  55.4 ± 0.6
COCNC(=O)NCl >> COCOC(=N)NCl  22.6 ± 0.6  65.5 ± 0.6
CC1C=NN(C)CS1 >> C/C=C/N=N/C.C=S  39.3 ± 0.6  45.5 ± 0.6
CC1C=NN(C)CS1 >> C/C=C\N=N\C.C=S  39.9 ± 0.6  49.9 ± 0.6
CC1C=NN(C)CS1 >> C/N=C/SC(C)C=N  -9.3 ± 0.6  66.2 ± 0.6
CC1C=NN(C)CS1 >> C=NCSC(C)C=N  -1.5 ± 0.6  70.7 ± 0.6
C/C(Cl)=C(\C)C(C)Cl >> C=C(Cl)/C(C)=C/C.Cl  18.1 ± 0.6  49.6 ± 0.6
C/C(Cl)=C(\C)C(C)Cl >> C/C=C(/C)C(C)(Cl)Cl  7.3 ± 0.6  51.3 ± 0.6
C/C(Cl)=C(\C)C(C)Cl >> C=C(Cl)/C(C)=C\C.Cl  19.7 ± 0.6  55.1 ± 0.6
C/C(Cl)=C(\C)C(C)Cl >> C=C/C(C)=C(/C)Cl.Cl  17.1 ± 0.6  55.1 ± 0.6
C/C(Cl)=C(\C)C(C)Cl >> C[C@H]1[C@](C)(Cl)[C@]1(C)Cl  11.7 ± 0.6  56.7 ± 2.1
C/C(Cl)=C(\C)C(C)Cl >> C=C=C(C)C(C)Cl.Cl  30.6 ± 0.6  73.1 ± 0.6
C/C(Cl)=C(\C)C(C)Cl >> C[C@@H](Cl)[C@@]1(C)C[C@H]1Cl  9.1 ± 0.6  88.0 ± 2.1
C[C@@H]1CC=C(Br)[C@@]1(C)F >> CC1=C(C)C(Br)=CC1.F  8.8 ± 0.6  54.0 ± 0.6
C[C@@H]1CC=C(Br)[C@@]1(C)F >> CC1=C(Br)C=CC1C.F  10.9 ± 0.6  55.5 ± 0.6
C[C@@H]1CC=C(Br)[C@@]1(C)F >> C[C@]1(F)[C@H]2CC[C@]1(Br)C2  7.1 ± 0.6  76.3 ± 2.1
C[C@@H]1CC=C(Br)[C@@]1(C)F >> C.CC1C=CC(Br)=C1F  25.1 ± 0.6  82.4 ± 0.6
C[C@@H]1CC=C(Br)[C@@]1(C)F >> C=C[C@@H](Br)[C@@](C)(F)C=C  21.8 ± 0.6  91.2 ± 0.7
C[C@@H]1CC=C(Br)[C@@]1(C)F >> C[C@]1(F)[C@@]2(C)CC[C@@]12Br  27.9 ± 0.6  92.9 ± 2.1
C=C(C#N)C1=NC1CC >> C/C=C\N=C=C(C)C#N  -12.6 ± 0.6  59.2 ± 0.8
C=C(C#N)C1=NC1CC >> CCC1=NC/1=C(/C)C#N  0.8 ± 0.6  76.2 ± 0.7
C=C(C#N)C1=NC1CC >> CCC1=NC/1=C(\C)C#N  -0.8 ± 0.6  88.7 ± 0.6
C=C(C#N)C1=NC1CC >> CCC/C(C#N)=C1C=N\1  10.8 ± 0.6  104.2 ± 0.7
CC(C)[C@@H](C)[C@@H](O)[C@@H](C)N >> CC(C)C(C)C=O.CCN  14.2 ± 0.7  92.3 ± 0.7
CC(C)[C@@H](C)[C@@H](O)[C@@H](C)N >> C=CC.CC[C@@H](O)[C@@H](C)N  20.1 ± 0.7  114.3 ± 0.7
CC1=CC(C)CCS1 >> C/C=C/C(C)=S.C=C  40.4 ± 0.6  53.7 ± 0.6
CC1=CC(C)CCS1 >> C=CC(C)CC(C)=S  19.9 ± 0.6  79.8 ± 0.6
CC1=CC(C)CCS1 >> C[C@@H]1SCC[C@H]2C[C@H]21  14.0 ± 0.6  89.2 ± 2.1
CC1=CC(C)CCS1 >> C=CSC(C)/C=C\C  25.3 ± 0.6  93.3 ± 0.6
C[Si](C)(C)NC(=O)NO >> C[Si](C)(C)OC(=N)NO  4.9 ± 0.6  26.2 ± 0.6
C[Si](C)(C)NC(=O)NO >> C[Si](C)(C)N/C(O)=N\O  8.2 ± 0.6  43.9 ± 0.7
C[Si](C)(C)NC(=O)NO >> C[Si](C)(C)N=C=O.NO  11.7 ± 0.6  49.0 ± 0.6
C[Si](C)(C)NC(=O)NO >> C[Si](C)(C)/N=C(/O)NO  17.7 ± 0.6  49.5 ± 0.6
C[Si](C)(C)NC(=O)NO >> C[Si](C)(C)[NH2+]/C([O-])=N/O  30.3 ± 0.6  51.6 ± 0.6
C[Si](C)(C)NC(=O)NO >> C[Si](C)(C)NC1(O)NO1  30.7 ± 0.6  51.6 ± 0.6
C=CC1(Cl)CCP(N)O1 >> C=CC(=O)CCP(N)Cl  0.1 ± 0.6  34.6 ± 0.6
C=CC1(Cl)CCP(N)O1 >> C=CC(O)(Cl)CCP=N  35.9 ± 0.6  57.6 ± 0.6
C=CC1(Cl)CCP(N)O1 >> C=CC1(Cl)CC=PO1.N  36.0 ± 0.6  69.6 ± 0.7
C=CC1(Cl)CCP(N)O1 >> ClC12CCNP(CC1)O2  -3.4 ± 0.6  69.9 ± 0.6
C=CC1(Cl)CCP(N)O1 >> C[C@@H]1NP2CC[C@]1(Cl)O2  -6.3 ± 0.7  70.9 ± 0.6
CS(=O)Cc1ccc(C(F)(F)F)cc1 >> C=C1C=CC(C(F)(F)F)=CC1OSC  34.9 ± 1.0  42.4 ± 1.0
CS(=O)Cc1ccc(C(F)(F)F)cc1 >> [CH2-][S+](O)Cc1ccc(C(F)(F)F)cc1  29.3 ± 1.0  51.2 ± 1.0
O=C(NCF)Nc1ccc(Cl)cc1 >> NCF.O=C=Nc1ccc(Cl)cc1  21.7 ± 0.9  50.6 ± 0.9
O=C(NCF)Nc1ccc(Cl)cc1 >> Nc1ccc(Cl)cc1.O=C=NCF  24.5 ± 0.9  51.6 ± 0.9
O=C(NCF)Nc1ccc(Cl)cc1 >> C=NC(=O)Nc1ccc(Cl)cc1.F  17.1 ± 0.9  52.2 ± 0.9
O=C(NCF)Nc1ccc(Cl)cc1 >> FCNC1=NC2=CC=C(Cl)CC2O1  32.4 ± 0.9  131.7 ± 1.0